Loss of methylamine, calculated reaction energy (electronic energies, gas phase; products apart; closed-shell steps only; from a machine-learned potential, ±0.6 kcal/mol)

reaction energy in kcal/mol
- CNC1(O)CC/C1=C(/C)Cl → C/C(Cl)=C1/CCC1=O.CN: +8.1
- CCCC(NC)NCSC → CCC/C=N/CSC.CN: +13.9
- CNC1(N)CCC1=O → CN.N=C1CCC1=O: +19.1
- CCC(=N)NC → CCC#N.CN: +12.8
- CC(=O)C(S)(S)CN → CC(=O)C(=S)S.CN: +17.7